Easiest reactions found, calculated (gas phase, electronic energies; reactants and products apart; from a machine-learned potential)

**FC1BCCO1.PC1=CS1**
* FC1OCC[B-]12[S+]1CC12P, barrier -0.24 ± 0.03 eV, ΔE -3.06 ± 0.03 eV

---

**COC1=C=COCC1(C)O**
* CC1=COCC(C)(O)C1=O, barrier 1.80 ± 0.02 eV, ΔE -2.80 ± 0.02 eV  ([1,3] shift of a group)
* C#C/C(OC)=C(/C)O.C=O, barrier 1.94 ± 0.02 eV, ΔE 0.53 ± 0.02 eV  (retro-[4+2] cycloaddition)
* C#C[C@H](OC)[C@@](C)(O)C=O, barrier 2.35 ± 0.02 eV, ΔE -0.54 ± 0.02 eV
* COC#CCOCC(C)=O, barrier 2.39 ± 0.02 eV, ΔE 0.18 ± 0.02 eV
* COC1(C(C)=O)C=COC1, barrier 2.43 ± 0.02 eV, ΔE -1.68 ± 0.02 eV
* C[C@]1(O)COC=C2CO[C@@H]21, barrier 3.11 ± 0.09 eV, ΔE -0.94 ± 0.02 eV
* COC1=C[C@H]2OC[C@]1(C)O2, barrier 3.24 ± 0.02 eV, ΔE -1.38 ± 0.02 eV
* C.COC1=C=COCC1=O, barrier 4.07 ± 0.02 eV, ΔE 0.75 ± 0.02 eV  (loss of methane)

---

**CC(Br)CS.CC1(F)BO1**
* C[C@H](Br)CS[C@](C)(F)BO, barrier 1.04 ± 0.03 eV, ΔE -1.94 ± 0.03 eV